Calculated barriers (electronic energies, gas phase; relative to separate molecules; closed-shell steps only; ±2 kJ/mol)

**CN.FC(F)(F)CS**

| product | barrier (kJ/mol) |
|---|---|
| CSCC(F)(F)F.N | 271 |
| CNC(F)(F)CS.F | 294 |
| CNCC(F)(F)F.S | 312 |

* * *

**CC(=O)CCS.CN**

| product | barrier (kJ/mol) |
|---|---|
| CNC(C)(O)CCS | 114 |
| C.CNC(=O)CCS | 286 |
| CSCCC(C)=O.N | 299 |

* * *

**CN.O=C(O)CCS**

| product | barrier (kJ/mol) |
|---|---|
| CNC(O)(O)CCS | 146 |
| NCC(=O)CCS.O | 333 |

* * *

**CN.N#CCS**

| product | barrier (kJ/mol) |
|---|---|
| CNC(=N)CS | 193 |

* * *

**BC.SCc1ccccc1**

| product | barrier (kJ/mol) |
|---|---|
| CBC1C=C(CS)C=CC1 | 68 |
| BCC1C=CCC(CS)=C1 | 235 |
| BC[C@@H]1C=C[C@@H](CS)C=C1 | 249 |

* * *

**BC.CP(C)CS**

| product | barrier (kJ/mol) |
|---|---|
| CBCP(C)CS.[H][H] | 103 |
| BC(S)P(C)C.C | 127 |
| BCP(C)CS.C | 134 |
| CBC.CPCS | 170 |

* * *

**C=P(C)(C)C.CS**

| product | barrier (kJ/mol) |
|---|---|
| CSP(C)(C)(C)C | -9 |
| CP(C)(C)(C)CS | 127 |
| C.C=P(C)(C)SC | 234 |
| C.C=P(C)(C)CS | 372 |

* * *

**C=P(C)(C)C.CC(=O)CCS**

| product | barrier (kJ/mol) |
|---|---|
| C=C(CCS)OP(C)(C)(C)C | 72 |